Isomers by computed energy, eV (electronic energies, gas phase; best shapes found; from a machine-learned potential, ±0.02 eV)

CCC(O)(NC)C(C)=O < CCO/C(C)=C(\O)NC < CCO/C(C)=C(\[O-])[NH2+]C
0.00, 1.07, 2.10

---

CC1(C)CO[SiH2]C1 < CC(C)(C)C1O[SiH2]1 < CC1(C)COC1[SiH3] < CC(C)(C=[SiH2])CO
0.00, 1.49, 2.60, 2.79

---

CB(C)NCC[SiH3] < CBNC([SiH3])CC < C[BH-](C)[NH+]1CC1[SiH3]
0.00, 0.53, 2.23

---

CC1([SiH3])CNC2(CC2)C1 < C=NC1(CC(C)[SiH3])CC1 < CC(C)([SiH3])CN=C1CC1 < CC1([SiH3])[CH-]C2(CC2)[NH2+]C1
0.00, 0.51, 0.87, 3.07